Lowest calculated barriers found (gas phase, no zero-point energy; products apart)

Reactions of C=CCCSCC(=O)S
  C=CCCSCC(O)=S   barrier 33.1 ± 0.6 kcal/mol, ΔE = +3.3 ± 0.6 kcal/mol  ([1,3] hydrogen shift)
  CC1CCSC=C(S)O1   barrier 47.8 ± 0.6 kcal/mol, ΔE = +2.9 ± 0.6 kcal/mol
  C=C(O)S.C=CCC=S   barrier 52.4 ± 0.6 kcal/mol, ΔE = +38.9 ± 0.6 kcal/mol
  OC1(S)CC=CCSC1   barrier 54.1 ± 0.6 kcal/mol, ΔE = -1.9 ± 0.6 kcal/mol
  C=CCCS/C=C(\O)S   barrier 71.0 ± 0.6 kcal/mol, ΔE = +12.4 ± 0.6 kcal/mol  ([1,3] hydrogen shift)

---

Reactions of C#CCC(O)CC(=O)C[N+](=O)[O-]
  C#CCC(O)CC(=O)O[N+](=C)[O-]   barrier 49.7 ± 0.8 kcal/mol, ΔE = +9.7 ± 0.8 kcal/mol  ([1,3] shift of a group)
  C#CCC(O)CC(=O)/C=[N+](\[O-])O   barrier 64.2 ± 0.8 kcal/mol, ΔE = +8.5 ± 0.8 kcal/mol  ([1,3] hydrogen shift)
  C#CCC1(O)CC(=O)CN(O)O1   barrier 65.8 ± 2.2 kcal/mol, ΔE = +0.1 ± 0.9 kcal/mol
  C#CCC(O)CC(=O)CON=O   barrier 67.7 ± 0.8 kcal/mol, ΔE = +1.8 ± 0.8 kcal/mol  ([1,2] shift of a group)
  C#CC[C@@H](O)C[C@]1(ON=O)CO1   barrier 72.2 ± 0.8 kcal/mol, ΔE = +23.0 ± 0.8 kcal/mol

---

Reactions of CC1(N)N=CC(Br)=C1N
  CC1([NH3+])N=CC(Br)=C1[NH-]   barrier 32.0 ± 0.6 kcal/mol, ΔE = +30.4 ± 0.6 kcal/mol  ([1,4] hydrogen shift)
  CC1(N)C(Br)=CN=C1N   barrier 45.9 ± 0.6 kcal/mol, ΔE = +1.0 ± 0.6 kcal/mol  ([1,5] shift of a group)
  CC(=N)/C(N)=C(/Br)C=N   barrier 58.0 ± 0.6 kcal/mol, ΔE = +16.5 ± 0.7 kcal/mol
  Cn1cc(Br)c(N)c1N   barrier 60.4 ± 0.6 kcal/mol, ΔE = +2.5 ± 0.7 kcal/mol  ([1,5] shift of a group)
  C=C1N=CC(Br)=C1N.N   barrier 72.6 ± 0.6 kcal/mol, ΔE = +18.9 ± 0.6 kcal/mol  (loss of ammonia)
  Cc1c(N)c(Br)cn1N   barrier 73.7 ± 0.6 kcal/mol, ΔE = +20.7 ± 0.6 kcal/mol  ([1,5] shift of a group)
  C/C(N)=N\C=C(\Br)C=N   barrier 77.7 ± 0.6 kcal/mol, ΔE = +12.1 ± 0.6 kcal/mol
  N[C@@H]1C(Br)=CN2C[C@@]12N   barrier 82.6 ± 0.6 kcal/mol, ΔE = +31.9 ± 0.6 kcal/mol